Lowest calculated barriers found (electronic energies, gas phase; products apart)

# N=C1NC(N)CO1
1. N.N=C1N=CCO1; barrier 52.7 ± 0.5 kcal/mol   reaction energy +17.6 ± 0.5 kcal/mol  (loss of ammonia)
2. NC1=NC(N)CO1; barrier 52.8 ± 0.5 kcal/mol   reaction energy -2.9 ± 0.5 kcal/mol  ([1,3] hydrogen shift)
3. N=CCOC(=N)N; barrier 56.1 ± 0.5 kcal/mol   reaction energy +12.5 ± 0.5 kcal/mol
4. N=C(N)O/C=C/N; barrier 73.0 ± 0.5 kcal/mol   reaction energy +15.4 ± 0.5 kcal/mol
5. N=C=NC(N)CO; barrier 78.9 ± 0.5 kcal/mol   reaction energy +17.4 ± 0.5 kcal/mol
6. N#COCC(N)N; barrier 83.9 ± 0.5 kcal/mol   reaction energy +23.9 ± 0.5 kcal/mol

* * *

# C/C([SiH3])=C1/CCC1=O
1. C=C([SiH3])C1=C(O)CC1; barrier 38.9 ± 0.6 kcal/mol   reaction energy +11.4 ± 0.6 kcal/mol  ([1,5] hydrogen shift)

* * *

# SC1=CC(S)NOC1
1. [S-]C1C=C(S)CO[NH2+]1; barrier 30.8 ± 0.6 kcal/mol   reaction energy +22.3 ± 0.6 kcal/mol  ([1,3] hydrogen shift)
2. S.SC1=CC=NOC1; barrier 42.1 ± 0.6 kcal/mol   reaction energy +9.6 ± 0.6 kcal/mol  (loss of hydrogen sulfide)
3. S.S=C1C=CNOC1; barrier 47.6 ± 0.6 kcal/mol   reaction energy +10.8 ± 0.6 kcal/mol  (loss of hydrogen sulfide)
4. C=C(S)CC(S)N=O; barrier 57.1 ± 0.6 kcal/mol   reaction energy +16.0 ± 0.6 kcal/mol
5. S[C@@H]1CON[C@H]2S[C@@H]12; barrier 60.0 ± 0.6 kcal/mol   reaction energy +2.5 ± 0.6 kcal/mol

* * *

# O=C[S+]1[BH2-]C1
1. B1CS1.C=O; barrier 27.8 ± 0.4 kcal/mol   reaction energy +13.6 ± 0.3 kcal/mol  (loss of formaldehyde)
2. CBSC=O; barrier 40.6 ± 0.4 kcal/mol   reaction energy -28.0 ± 0.4 kcal/mol
3. C=O.[BH2-]1C=[S+]1; barrier 55.0 ± 0.4 kcal/mol   reaction energy +38.6 ± 0.3 kcal/mol  (loss of formaldehyde)

* * *

# C=CC(=C=S)C(Br)OC
1. C=C/C(=C/OC)C(=S)Br; barrier 29.4 ± 0.6 kcal/mol   reaction energy -1.4 ± 0.6 kcal/mol  ([1,3] shift of a group)
2. C/C=C1\C(=S)COC1Br; barrier 68.4 ± 2.1 kcal/mol   reaction energy -25.0 ± 0.6 kcal/mol

* * *

# C=NC(N)(F)NO
1. C=NC(=N)NO.F; barrier 31.0 ± 0.5 kcal/mol   reaction energy +9.7 ± 0.5 kcal/mol  (loss of hydrogen fluoride)
2. C=N/C(N)=N\O.F; barrier 53.3 ± 0.5 kcal/mol   reaction energy +5.4 ± 0.5 kcal/mol  (loss of hydrogen fluoride)
3. C=NC([NH3+])(F)[N-]O; barrier 55.0 ± 0.5 kcal/mol   reaction energy +47.4 ± 0.5 kcal/mol  ([1,3] hydrogen shift)
4. C=N.N=C(F)NO; barrier 55.0 ± 0.5 kcal/mol   reaction energy +17.9 ± 0.5 kcal/mol
5. NC1(F)NCON1; barrier 56.2 ± 0.5 kcal/mol   reaction energy -10.2 ± 0.5 kcal/mol
6. C/N=C(/N)F.N=O; barrier 58.3 ± 0.5 kcal/mol   reaction energy +24.2 ± 2.1 kcal/mol
7. C=NC(N)(O)NF; barrier 60.5 ± 0.6 kcal/mol   reaction energy +11.3 ± 0.5 kcal/mol